Calculated reaction energies (gas phase, no zero-point energy; reactants and products apart; machine-learned potential, ±4 kJ/mol)

# O=C(Cl)Cc1ccco1.O=CO
  Cl.O=COC(=O)Cc1ccco1   ΔE = 16 kJ/mol
  O=COC1(CC(=O)Cl)CC=CO1   ΔE = -2 kJ/mol  (addition)
  O=COC1C=C(CC(=O)Cl)OC1   ΔE = 9 kJ/mol  (addition)

# O=C(Cl)Cc1ccc(F)cc1.O=CO
  O=COC(O)(Cl)Cc1ccc(F)cc1   ΔE = -13 kJ/mol  (addition)
  O=C(Cl)/C=C1/C=CC(F)=CC1C(O)O   ΔE = 108 kJ/mol  (addition)
  O=COC1(F)C=CC(CC(=O)Cl)=CC1   ΔE = 61 kJ/mol  (addition)
  O=COC1CC(F)=CC=C1CC(=O)Cl   ΔE = 73 kJ/mol  (addition)
  O=C(Cl)C[C@@]12C=C[C@@](F)(C=C1)[C@H](O)O2   ΔE = 149 kJ/mol  ([4+2] cycloaddition)
  O=C(Cl)CC1=CC(C(=O)O)C(F)=CC1   ΔE = 26 kJ/mol  (addition)
  O=C(Cl)C[C@@H]1C=C[C@@](F)(C(=O)O)C=C1   ΔE = 43 kJ/mol  (addition)

# CC(C)(C)CC(=O)Cl.O=CO
  CC(C)(C)CC(O)(Cl)OC=O   ΔE = 4 kJ/mol  (addition)
  CC(C)(C)CC(=O)OC=O.Cl   ΔE = 15 kJ/mol
  CC(C)(C)/C=C(/Cl)OC(O)O   ΔE = 95 kJ/mol  (addition)
  CC(C)(C)/C=C(\Cl)OC(O)O   ΔE = 96 kJ/mol  (addition)
  CC(C)(C)CC(=O)C(=O)O.Cl   ΔE = 3 kJ/mol